Calculated reactions, lowest barriers found (electronic energies, gas phase; relative to separate molecules; products apart, ions in contact; closed-shell steps only)

reaction, reaction energy, barrier (kJ/mol)
CC(=S)P1CO1.OCOC#CF>>CC(SOCOC#CF)P1CO1  2 ± 4  241 ± 4
COC#CC#CC1NS1>>COC#CC#CC(=N)S  -91 ± 3  206 ± 9
CC/C(O)=C1/CSN1C>>CCC(=[OH+])/C(C[S-])=N/C  91 ± 9  129 ± 9
CC/C(O)=C1/CSN1C>>CCC(=O)/C(CS)=N/C  -128 ± 3  131 ± 9
CC/C(O)=C1/CSN1C>>C=C(C(=[OH+])CC)N(C)[S-]  76 ± 9  137 ± 9
CC/C(O)=C1/CSN1C>>CCC(=O)C1CSN1C  -51 ± 3  272 ± 3
CC1N=CCC1(F)F>>CC1N=CC=C1F.F  78 ± 2  269 ± 2
CC1N=CCC1(F)F>>CC1=C(F)CC=N1.F  83 ± 2  287 ± 2
CC1N=CCC1(F)F>>FC1(F)CCN2CC21  82 ± 2  359 ± 3
CC1N=CCC1(F)F>>C.FC1(F)C=CN=C1  135 ± 2  364 ± 2
CC1N=CCC1(F)F>>C[C@@]1(F)CC=N[C@@H]1F  26 ± 2  426 ± 2
CC1N=CCC1(F)F>>C/C=N\C=C/C(F)F  92 ± 2  484 ± 2
C=CCCC(=O)[O-]>>[CH2-]/C=C\CC(=O)O  104 ± 1  107 ± 1
C=CCCC(=O)[O-]>>C=CC/C=C(\[O-])O  93 ± 1  222 ± 1
C=CCCC(=O)[O-]>>C=CCOC(=C)[O-]  152 ± 1  235 ± 1
C=CCCC(=O)[O-]>>CC1CC=C([O-])O1  64 ± 1  240 ± 1
C=CCCC(=O)[O-]>>[CH-]=CCCC(=O)O  201 ± 1  245 ± 1
C=CCCC(=O)[O-]>>C=COC(=O)C[CH2-]  283 ± 1  297 ± 2
C=CCCC(=O)[O-]>>C=C([O-])O.C=C=C  232 ± 1  319 ± 1
C=CCCC(=O)[O-]>>C=C.C=CC(=O)[O-]  82 ± 1  351 ± 1
C=C(C)/C=C(C=O)/C=C/C>>C/C=C/C1=COCC(C)=C1  -27 ± 2  86 ± 2
C=C(C)/C=C(C=O)/C=C/C>>C=C1CC1/C(C=O)=C/CC  87 ± 2  408 ± 2